Lowest calculated barriers found (gas phase, electronic energies; products apart; ±0.02 eV)

# CNC(OC=S)SN
- C/N=C/SN.OC=S: ΔE +0.28 eV; activation energy 1.29 eV
- C[NH+]1C([S-])OC1SN: ΔE +1.06 eV; activation energy 1.34 eV  (ring closure (ring of 4))
- C=S.CNC(=O)SN: ΔE -0.16 eV; activation energy 2.20 eV